Calculated reactions and barriers (electronic energies, gas phase; relative to separate molecules; from a machine-learned potential, ±0.8 kcal/mol)

N/[CH:3]=C(\F)[CH2:4]O.N1OC1[CH:2]=[CH2:1] → N[C@H:3](/C(F)=[CH:4]\O)[C@@H:2]([C@H]1NO1)[CH3:1] (addition): broken C4-H5; formed C1-H5, C2-C3; activation energy 37.1 kcal/mol   energy change -28.4 kcal/mol

N/[CH:3]=C(\F)[CH2:4]O.N1OC1[CH:2]=[CH2:1] → N[C@H:3](/C(F)=[CH:4]\O)[CH2:1][CH2:2][C@H]1NO1 (addition): broken C4-H5; formed C1-C3, C2-H5; activation energy 38.3 kcal/mol   energy change -23.2 kcal/mol